Calculated reactions, lowest barriers found (gas phase, no zero-point energy; reactants and products apart; closed-shell steps only; from a machine-learned potential)

reaction, barrier, reaction energy (kcal/mol)
CO[C@@H](C)[C@](C)(F)CS>>C=C(CS)C(C)OC.F  58 ± 1  +15 ± 1
CO[C@@H](C)[C@](C)(F)CS>>CO/C(C)=C(/C)CS.F  62 ± 1  +13 ± 1
CO[C@@H](C)[C@](C)(F)CS>>C=CC(C)(F)CS.CO  69 ± 1  +18 ± 1
CC1=NCO[C]1.N=C=C=CC=O>>CC1=NCOC1/C(C#N)=C\C=O  -1 ± 1  -96 ± 1
C=NC(C)(O)CN>>C=N.CC(=O)CN  45 ± 1  +12 ± 1
C=NC(C)(O)CN>>C/N=C(/C)O.C=N  49 ± 1  +14 ± 1
C=NC(C)(O)CN>>C=NC(=C)CN.O  72 ± 1  +18 ± 1
C=NC(C)(O)CN>>C=N/C(C)=C\N.O  77 ± 1  +14 ± 1
C=NC(C)(O)CN>>C.C=NC(=O)CN  85 ± 1  +7 ± 1
C=NC(C)(O)CN>>C=NC(C)=O.CN  91 ± 1  +11 ± 1
FC1=CCCON1S>>C=C/C(F)=N/S.C=O  17 ± 1  -19 ± 1
FC1=CCCON1S>>OCC/C=C(/F)N=S  42 ± 1  -16 ± 2
CCCC1C=C1N>>CCC/C=C/[C]N  25 ± 1  -1 ± 1
CCCC1C=C1N>>CCCCC=C=N  75 ± 1  -25 ± 1
CCCC1C=C1N>>CCC.N=C1C=C1  86 ± 1  +23 ± 1
COC(C#CF)(CC=O)N=S>>C=O.O=CC/C(C#CF)=N/S  28 ± 2  -11 ± 2
COC(C#CF)(CC=O)N=S>>C=COC(F)=C=C(N=S)OC  33 ± 2  -3 ± 2
COC(C#CF)(CC=O)N=S>>C=COS/N=C(\C#CF)OC  34 ± 2  -7 ± 2
COC(C#CF)(CC=O)N=S>>C=O.O=CCC(=C=CF)N=S  39 ± 2  +4 ± 2
COC(C#CF)(CC=O)N=S>>COC1(C#CF)C=COSN1  41 ± 2  -12 ± 2
COC(C#CF)(CC=O)N=S>>COS/N=C(\C#CF)CC=O  46 ± 2  -18 ± 2